Calculated relative energies of isomers, eV (electronic energies, gas phase; best shapes found; machine-learned potential)

CC(Br)C(=O)F  0.00
CC(F)C(=O)Br  0.36 ± 0.02
C/C(F)=C(\O)Br  1.19 ± 0.02

C=C1C=C(C)C1  0.00
C=C=C/C=C/C  0.18 ± 0.01
C#C[C@H]1C[C@@H]1C  0.62 ± 0.01
C=CC1CC1=C  0.63 ± 0.01
C=C1[C@H]2[C@H](C)[C@@H]12  1.12 ± 0.01

CC1(F)CCCCC1=O  0.00
C[C@H]1CCC(=O)[C@]1(C)F  0.19 ± 0.03
C=CCCC(=O)C(C)F  1.04 ± 0.03
C=CCC(C)(F)C(=C)O  1.35 ± 0.03
C=CCC/C(O)=C(/C)F  1.58 ± 0.03

CCC1=NOCN1CC  0.00
CCC/N=C(/CC)N=O  1.03 ± 0.09
C/C=C(\N=O)N(C)CC  1.41 ± 0.03
CCC1[N-]OC=[N+]1CC  1.74 ± 0.03
C/C=C1\[N-]OC[NH+]1CC  2.31 ± 0.03
CCC1=[N+](CC)[CH-]ON1  2.38 ± 0.03